Calculated reactions, lowest barriers found (gas phase, no zero-point energy; reactants and products apart; closed-shell steps only; machine-learned potential, ±3 kJ/mol)

product, barrier, reaction energy (kJ/mol)

CC(=O)C(=O)F.N#C/C=C/OO
CC(=O)C(O)(F)N=C=C=COO	213	117  (addition)
C[C@@H]1O[C@@H](O)[Si@H](C)N1C#N
C=CO[C@@H](O)[Si@H](C)N=C=N	178	58
C[C@H](O)N(C#N)[Si@@H](C)C=O	207	20
C=CO[C@@H](O)[Si@H](C)NC#N	250	69
CC1OC=[Si](C)N1C#N.O	286	198  (loss of water)